Computed reactant, transition state and product (gas phase, no zero-point energy; machine-learned potential, ±3 kJ/mol)

[C-]#[N+]Cc1ccc(C(F)(F)F)cc1 → N#CCc1ccc(C(F)(F)F)cc1 ([1,2] shift of a group)

19
reactant, positions in Å
C -3.4 0.1 -2.6
N -2.8 0.8 -2.0
C -1.9 1.6 -1.1
C -0.8 0.8 -0.5
C -1.2 -0.1 0.5
C -0.2 -0.9 1.1
C 1.1 -0.8 0.7
C 2.2 -1.6 1.3
F 3.2 -1.8 0.5
F 2.7 -0.9 2.4
F 1.8 -2.7 1.8
C 1.5 0.2 -0.3
C 0.5 1.0 -0.9
H -1.5 2.4 -1.7
H -2.6 2.1 -0.4
H -2.2 -0.3 0.8
H -0.4 -1.7 1.8
H 2.5 0.3 -0.6
H 0.7 1.7 -1.6

19
transition state, 158 kJ/mol above the reactant
C -2.8 0.6 -2.3
N -2.1 1.4 -2.9
C -1.9 1.6 -1.1
C -0.9 0.8 -0.5
C -1.2 -0.2 0.5
C -0.3 -1.0 1.1
C 1.1 -0.8 0.7
C 2.1 -1.7 1.4
F 3.1 -1.9 0.5
F 2.6 -1.0 2.4
F 1.6 -2.8 1.8
C 1.4 0.1 -0.3
C 0.4 0.9 -0.8
H -1.6 2.6 -1.3
H -2.8 1.7 -0.5
H -2.3 -0.3 0.8
H -0.5 -1.7 1.8
H 2.5 0.2 -0.6
H 0.7 1.6 -1.6

19
product, -100 kJ/mol relative to the reactant
C -1.7 2.0 -2.4
N -1.5 2.4 -3.4
C -2.1 1.5 -1.1
C -1.0 0.7 -0.5
C -1.2 -0.1 0.7
C -0.3 -0.9 1.3
C 1.0 -0.9 0.7
C 2.1 -1.7 1.4
F 3.1 -2.0 0.5
F 2.6 -1.1 2.4
F 1.6 -2.9 1.9
C 1.3 -0.1 -0.4
C 0.3 0.6 -1.0
H -2.3 2.4 -0.4
H -3.0 0.9 -1.1
H -2.2 -0.1 1.1
H -0.5 -1.5 2.1
H 2.3 -0.2 -0.8
H 0.6 1.2 -1.9

Changing bonds at start, saddle and product (Å; atoms numbered as listed): N2-C3 1.43, 1.88, 2.62; C1-C3 2.60, 1.82, 1.46


O=C=C1OCC1NO → O=C=COC/C=[NH+]/[O-]

13
reactant, positions in Å
O 1.4 0.7 -2.9
C 0.7 0.5 -2.0
C -0.1 0.3 -0.9
O -1.5 0.2 -0.9
C -1.4 0.4 0.6
C 0.1 0.4 0.6
N 0.6 -0.8 1.2
O 2.0 -1.0 0.8
H -1.9 -0.3 1.1
H -1.8 1.4 0.8
H 0.7 1.2 1.0
H 0.1 -1.6 0.9
H 2.0 -1.1 -0.1

13
transition state, 170 kJ/mol above the reactant
O 1.1 1.5 -2.7
C 0.7 0.8 -1.9
C 0.3 -0.1 -0.9
O -1.1 -0.3 -0.8
C -1.3 0.4 0.4
C 0.2 0.3 0.8
N 0.6 -0.9 1.3
O 1.8 -1.3 0.7
H -1.9 -0.2 1.1
H -1.6 1.4 0.3
H 0.8 1.2 1.1
H -0.1 -1.6 1.3
H 1.2 -0.9 -0.6

13
product, -24 kJ/mol relative to the reactant
O -0.2 1.7 -3.6
C 0.0 1.0 -2.7
C 0.3 0.1 -1.7
O -0.7 -0.3 -0.9
C -0.7 0.3 0.4
C 0.5 -0.0 1.2
N 0.5 -1.0 2.0
O 1.4 -1.4 2.7
H -1.6 -0.1 0.9
H -0.9 1.4 0.3
H 1.4 0.6 1.1
H -0.4 -1.6 2.0
H 1.3 -0.2 -1.6

Changing bonds at start, saddle and product (Å; atoms numbered as listed): C3-C6 1.52, 1.76, 2.92; O8-H13 0.97, 1.49, 4.50; C3-H13 2.61, 1.24, 1.08